Ring opening: 10 computed examples (gas phase, electronic energies; from a machine-learned potential)

(barrier, reaction energy; kJ/mol)
O=C1C(F)=CC1F → O=C=C(F)/C=C/F: 126 ± 2, 47 ± 2
FCOCC1=NNC1 → C=C(COCF)N=N: 134 ± 2, -28 ± 2
ClCCC1(Cl)CC=N1 → C=C/N=C(/Cl)CCCl: 148 ± 2, -23 ± 2
N=COC1=COC1Cl → N=CO/C(C=O)=C\Cl: 107 ± 2, -112 ± 2
OC/C=C/[C@H]1N[C@H](Cl)S1 → OC/C=C/C([S-])/[NH+]=C/Cl: 154 ± 3, 102 ± 3
NP1CNC1=C=O → [NH2+]=PCNC#C[O-]: 158 ± 9, 118 ± 9
S=C(Cl)SN1CO1 → [O-]C/N=[S+]/C(=S)Cl: 82 ± 9, 79 ± 9
CCC1(NC)C=C(SF)S1 → CC/C(=C\C(=S)SF)NC: 8 ± 3, -93 ± 3
CC1(/C=N\F)NN(N)SS1 → CC(/C=N\F)(NN=[NH2+])S[S-]: 82 ± 9, 38 ± 3
CC1CC=C1OCBr → C=C/C(=C\C)OCBr: 176 ± 2, -23 ± 2